Easiest reactions found, calculated (gas phase, electronic energies; reactants and products apart; closed-shell steps only; from a machine-learned potential)

Reactions of O=C1N=C2CC=C2CS1
* C=CC1=C=NC(=O)SC1, Ea = 39.5 ± 0.7 kcal/mol, ΔE 20.0 ± 0.6 kcal/mol
* O=C=NC12CC=C1CS2, Ea = 45.4 ± 0.6 kcal/mol, ΔE 24.8 ± 0.6 kcal/mol
* O=C1NC2=CC=C2CS1, Ea = 86.7 ± 0.7 kcal/mol, ΔE 30.2 ± 0.7 kcal/mol


Reactions of CC(N)C#CCl.CNOC(O)O
* CNO[C@H](O)O/C(=C/Cl)[C@@H](C)N, Ea = 42.5 ± 0.9 kcal/mol, ΔE -34.9 ± 0.8 kcal/mol


Reactions of C=C/C=N/CP.CC1NC=CO1
* C[C@H]1N[C@@H]2CC=CN(CP)[C@@H]2O1, Ea = 22.9 ± 0.8 kcal/mol, ΔE -40.1 ± 0.8 kcal/mol
* C[C@H]1N[C@H]2CC=CN(CP)[C@H]2O1, Ea = 24.2 ± 0.8 kcal/mol, ΔE -42.6 ± 0.8 kcal/mol
* C[C@H]1N=C[C@H]([C@@H](C)/C=N/CP)O1, Ea = 25.7 ± 0.8 kcal/mol, ΔE -34.1 ± 0.8 kcal/mol
* C[C@H]1N=C[C@@H]([C@H](C)/C=N/CP)O1, Ea = 27.3 ± 0.8 kcal/mol, ΔE -34.2 ± 0.8 kcal/mol


Reactions of C=C(C)SC(O)/C(=C\C)OC
* CO/C(=C\O)C(C)CC(C)=S, Ea = 27.7 ± 0.8 kcal/mol, ΔE -4.9 ± 0.8 kcal/mol
* C/C=C(\C=O)OC.CC(C)=S, Ea = 32.3 ± 0.8 kcal/mol, ΔE 10.6 ± 0.8 kcal/mol
* C/C=C(\C=O)OC.C=C(C)S, Ea = 50.1 ± 0.8 kcal/mol, ΔE 15.0 ± 0.8 kcal/mol
* C=C(C)S[C@H]1O[C@@]1(CC)OC, Ea = 64.8 ± 0.8 kcal/mol, ΔE 8.7 ± 0.8 kcal/mol
* C/C=C(/OC)[C@H]1OC[C@@H](C)S1, Ea = 69.3 ± 0.8 kcal/mol, ΔE -7.0 ± 0.8 kcal/mol


Reactions of C=C/C=C1\COC1(Cl)C(C)=O
* C/C=C\C1=COC1(Cl)C(C)=O, Ea = 41.3 ± 0.8 kcal/mol, ΔE 4.2 ± 0.8 kcal/mol
* CC(=O)C/C=C\C1=C(Cl)OC1, Ea = 67.1 ± 2.1 kcal/mol, ΔE 2.0 ± 0.8 kcal/mol
* C[C@]12OCC=C[C@@]13CO[C@]32Cl, Ea = 68.1 ± 0.8 kcal/mol, ΔE 47.5 ± 0.8 kcal/mol
* C=C=C[C@]12CO[C@@]1(Cl)[C@@]2(C)O, Ea = 80.3 ± 0.8 kcal/mol, ΔE 38.8 ± 0.8 kcal/mol


Reactions of CC(C)=C(C)C#CC(C)C
* CC(C)=C(C)/C=C1/CC1C, Ea = 104.7 ± 0.5 kcal/mol, ΔE 8.1 ± 0.4 kcal/mol


Reactions of N/N=C1\N=NO1.S=C1C/C1=C\Br
* N/N=C1/ON=[N+]1C(Br)C1=C([S-])C1, Ea = 25.0 ± 0.8 kcal/mol, ΔE 20.9 ± 2.2 kcal/mol


Reactions of CCC(=S)[C@](C)(C[SiH3])[C@H](C)O
* C/C=C(\S)[C@](C)(C[SiH3])[C@H](C)O, Ea = 60.6 ± 0.8 kcal/mol, ΔE 2.1 ± 0.8 kcal/mol
* CCC(=S)C(C)(CC)C[SiH2]O, Ea = 78.4 ± 0.8 kcal/mol, ΔE -41.2 ± 0.8 kcal/mol
* C.CCC(=S)C(C)(C=O)C[SiH3], Ea = 88.4 ± 0.8 kcal/mol, ΔE 10.1 ± 0.8 kcal/mol
* C=C(C(=S)CC)C(C)O.C[SiH3], Ea = 106.9 ± 0.8 kcal/mol, ΔE 18.6 ± 0.8 kcal/mol